Computed activation energies (gas phase, electronic energies; relative to separate molecules; ±3 kJ/mol)

CBC.COC(=O)OCC1CCC1
→ COC(OCC1CCC1)OB(C)C: activation energy 47 kJ/mol  (addition)
→ CC1CCC1.COC(=O)OB(C)C: activation energy 195 kJ/mol

CBC.COC(=O)OCCl
→ COC(OCCl)OB(C)C: activation energy 54 kJ/mol  (addition)
→ COB(C)C.O=COCCl: activation energy 84 kJ/mol
→ CB(C)COC(=O)OCCl.[H][H]: activation energy 124 kJ/mol
→ C.C[BH-]1C[O+]=C(OCCl)O1: activation energy 165 kJ/mol
→ CBOC.CC(=O)OCCl: activation energy 167 kJ/mol
→ C.CB(C)OC(=O)OCCl: activation energy 195 kJ/mol
→ CBCC(O)(OC)OCCl: activation energy 286 kJ/mol  (addition)

CCO.COC(=O)OCS(C)(=O)=O
→ CCOC(O)(OC)OCS(C)(=O)=O: activation energy 185 kJ/mol  (addition)
→ COC(=O)O.CS(=O)(=O)CCCO: activation energy 394 kJ/mol

CCO.COC(=O)OCCl
→ CCOC(O)(OC)OCCl: activation energy 175 kJ/mol  (addition)
→ COC(=O)CCO.OCCl: activation energy 348 kJ/mol
→ CO.O=C(CCO)OCCl: activation energy 352 kJ/mol

CCO.COC(=O)OCCN
→ CCOC(O)(OC)OCCN: activation energy 174 kJ/mol  (addition)
→ CCOC(=O)OC.NCCO: activation energy 210 kJ/mol
→ CCOCCN.COC(=O)O: activation energy 252 kJ/mol
→ CCCO.NCCOC(=O)O: activation energy 361 kJ/mol

CCO.COC(=O)OC[SiH3]
→ CCOC(=O)OC.OC[SiH3]: activation energy 198 kJ/mol
→ CCOC(=O)OC[SiH3].CO: activation energy 206 kJ/mol
→ COC(O)(CCO)OC[SiH3]: activation energy 356 kJ/mol  (addition)